Isomers, calculated energies in kJ/mol (gas phase, no zero-point energy; best shapes found; from a machine-learned potential, ±3 kJ/mol)

isomer,energy
O=CNC/C=C/CC(=O)O,0
C[C@H]1OC(=O)C[C@@H]1OC=N,17
C[C@H]1OC(=O)C[C@H]1OC=N,18
N=COC1CCOC(=O)C1,37
C=CC(CC(=O)O)OC=N,64
C[C@H]1OC(O)=C[C@H]1OC=N,110

isomer,energy
CCOC(N)=O,0
CC(O)C(N)=O,21
CC(O)C(=N)O,73
C=CC(N)(O)O,113
C[C@H]1O[C@@]1(N)O,153